Isomers by computed energy, kcal/mol (gas phase, no zero-point energy; best shapes found; from a machine-learned potential, ±0.6 kcal/mol)

C[C@]1(CC=O)S[C@@H]1Cl  0.0
CC1=C(Cl)SOCC1  8.0
C=C(CCO)C(=S)Cl  8.2
CC1(C(=S)Cl)CCO1  15.5
CC(=C=S)OCCCl  24.2
C[C@]12OC[C@H]1[C@]2(S)Cl  34.2

CC(S)=C=NCN  0.0
CC=C=[N+]([S-])CN  22.1
CC#CN(S)CN  22.4

NC1(Cl)CC=C(Cl)O1  0.0
N[C@]1(Cl)C[C@H]1C(=O)Cl  1.2
NC(Cl)(Cl)CC=C=O  4.4
N/C(Cl)=C/C=C(\O)Cl  6.7

C=C1C=CCC1Cl  0.0
ClC12CCC=C1C2  48.3
ClC1CCC2=C1C2  57.6

O/C=C/N=C=C(F)S  0.0
O/C(S)=C/N=C=CF  0.5
OC1C=NC2[C-](F)[S+]12  16.2
OC(S)/C=N\C#CF  23.3

CN1CSC1(F)F  0.0
C=[N+](C)C(F)(F)[S-]  19.5
C[N+](C[S-])=C(F)F  36.3

CC1(C)CC[C@H](F)[C@H]1F  0.0
C=CC(C)(C)CC(F)F  10.4
C=CC(C)(C)C(F)CF  18.6
C[C@H]1C(C)(C)[C@@]1(F)CF  24.2

O=CCC(O)(O)C(Cl)BS  0.0
O=CCC(O)(O)C1(Cl)[BH2-][SH+]1  31.9
OC1CC(O)(C2(Cl)[BH2-][SH+]2)O1  39.6

C=CC1(C)CC/C(=N/O)CO1  0.0
O/N=C1/CCC2(CCC2)OC1  1.4
[O-]/[NH+]=C1/CCC2(CCC2)OC1  12.6
O=NC1CCC2(CCC2)OC1  17.5
C=C(CCC1(O)CCC1)N=O  25.6

CC1(O)CBOC=CC1=S  0.0
B[C@H]1OC=CC(=S)[C@]1(C)O  44.5
C[C@]1(O)C2=CCO[C@@H]1BS2  51.9
[BH2-]=C1OC=CC(=[SH+])C1(C)O  62.9